[1,3] shift of a group, calculated barrier and reaction energy (electronic energies, gas phase; closed-shell steps only; from a machine-learned potential)

(barrier, reaction energy; kJ/mol)
CN1C(N)N1C=C=O | CN1C(=O)C=NC1N | 109 ± 9 | -318 ± 2
C#CC(=N)C#COCN | C#CC(=N)C(=C=O)CN | 136 ± 3 | -155 ± 3
O=C1CC2=CC1C(=S)S2 | C=C1SC(=S)[C@H]2C(=O)[C@@H]12 | 137 ± 3 | -127 ± 3
CNC(F)(OC)OCN | COC([O-])(F)[NH+](C)CN | 178 ± 3 | 15 ± 3
CC#CSCBr | CC(=C=S)CBr | 240 ± 2 | -66 ± 2
CCC1(OC)C=COC1 | CCC1=CC(OC)OC1 | 251 ± 2 | -19 ± 2
CC(=O)B1CC1 | CC1=BCCO1 | 277 ± 9 | 154 ± 9
C=NC1=C(C)C(=C=N)C1OC | C=NC1=C(C)C(C(=N)OC)=C1 | 279 ± 3 | 40 ± 3
NC/C=C(\CS)ON | C=CC(N)(CS)ON | 287 ± 3 | -17 ± 2
CO/C=C(/C)CF | CC(C)(C=O)CF | 320 ± 2 | -83 ± 2